Lowest calculated barriers found (electronic energies, gas phase; relative to separate molecules; products apart, ions in contact; machine-learned potential)

Reactant: N=C(Br)C1=NCC1
Product: C=NC(=C)C(=N)Br
Barrier: 35 ± 1 kcal/mol
Reaction energy: -3 ± 1 kcal/mol

Reactant: N=C(Br)C1=NCC1
Product: C=C.N#CC(=N)Br
Barrier: 57 ± 2 kcal/mol
Reaction energy: 9 ± 1 kcal/mol

Reactant: N=C(Br)C1=NCC1
Product: Br.N=C=C1CC=N1
Barrier: 60 ± 1 kcal/mol
Reaction energy: 35 ± 1 kcal/mol

Reactant: N=C(Br)C1=NCC1
Product: N=C1CCN=C1Br
Barrier: 82 ± 1 kcal/mol
Reaction energy: -25 ± 1 kcal/mol

Reactant: FC1=C2CC12Cl.N#CSCC=S
Product: N=C(SCC=S)[C@]1(F)C2=C[C@@]21Cl
Barrier: 24 ± 1 kcal/mol
Reaction energy: -16 ± 1 kcal/mol

Reactant: FC1=C2CC12Cl.N#CSCC=S
Product: F[C@]1(/N=C/SCC=S)C2=C[C@]21Cl
Barrier: 26 ± 1 kcal/mol
Reaction energy: -11 ± 1 kcal/mol

Reactant: C#C/N=C(\C)S.C#CC(S)CC
Product: C#CN(C(=C)S)C(=C)C(S)CC
Barrier: 40 ± 1 kcal/mol
Reaction energy: -21 ± 1 kcal/mol

Reactant: C#C/N=C(\C)S.C#CC(S)CC
Product: C#C/N=C(\C)SC[C-]1[SH+]C1CC
Barrier: 53 ± 2 kcal/mol
Reaction energy: 15 ± 1 kcal/mol

Reactant: C#C/N=C(\C)S.C#CC(S)CC
Product: C#C[N-]C(=C)S.C=C1[SH+]C1CC
Barrier: 69 ± 1 kcal/mol
Reaction energy: 47 ± 1 kcal/mol